[1,3] shift of a group, calculated (gas phase, electronic energies; closed-shell steps only)

(barrier, reaction energy; kcal/mol)
C=C1OC1C(N)=O | NC(=O)C1CC1=O | 31.2 ± 2.1 | -9.3 ± 0.5
CC1=C(NO)N(Cl)O1 | CC1(O)ON(Cl)C1=N | 32.7 ± 0.6 | -52.1 ± 0.6
CC/C(O)=C(\CCl)OC | C=C(OC)C(O)(Cl)CC | 32.8 ± 0.6 | -2.9 ± 0.6
C[C@]12C[C@H](C=N1)O2 | CC1=N[C@H]2C[C@H]2O1 | 36.0 ± 0.5 | -22.8 ± 0.5
C/C(F)=C1\NC1Br | C[C@]1(F)C(=N)[C@@H]1Br | 38.7 ± 2.1 | -3.4 ± 0.5
CCSC(F)SC#CC(C)=O | CCSC(F)C(=C=S)C(C)=O | 46.0 ± 0.8 | -23.0 ± 0.8
CC(C)OC(=N)[SiH3] | CC(C)NC(=O)[SiH3] | 52.1 ± 0.5 | -13.4 ± 0.5
CN(O)C#CN=N | CN(O)C(=N)C#N | 59.1 ± 0.5 | -74.1 ± 0.5
CC(=O)/C=C(\[O-])CC(N)=O | C=C([O-])C(C(C)=O)C(N)=O | 60.2 ± 0.7 | 16.3 ± 0.7
C=C(CC)SNCC | CCNCC(=S)CC | 60.7 ± 2.1 | -4.7 ± 0.6
C=C([C@H](C)OC)[C@H](C)SC | C/C=C(/CSC)C(C)OC | 61.9 ± 2.1 | 1.6 ± 0.7
CC[C@]1(C)[C@H](N)C=C(F)N1C | CC[C@]1(C)[C@H](N)[C@H]1/C(F)=N/C | 62.5 ± 2.1 | 5.9 ± 0.8
C=C1OC(C)(C)CN1O | CC1(C)CC(=O)N(O)C1 | 67.5 ± 2.1 | -27.9 ± 0.6
FC(F)=C1CCOC1 | C=C1CCOC1(F)F | 72.9 ± 0.7 | -17.2 ± 0.6
F/C(Cl)=C(\Br)SC1CC1 | FC(Cl)(C(=S)Br)C1CC1 | 84.3 ± 2.1 | -9.2 ± 0.6